Computed reactions, easiest found (gas phase, electronic energies; products apart)

# FC#CCC1=NC1S
→ C=C=C(F)C(S)C#N: ΔE -48.6 ± 0.6 kcal/mol; Ea = 28.4 ± 0.6 kcal/mol
→ N=C(C=S)CC#CF: ΔE -25.6 ± 0.6 kcal/mol; Ea = 32.7 ± 2.1 kcal/mol
→ N#CCC#CF.[CH]S: ΔE 38.4 ± 0.6 kcal/mol; Ea = 39.5 ± 0.6 kcal/mol
→ FC#CC[C]/N=C\S: ΔE 12.1 ± 0.6 kcal/mol; Ea = 52.9 ± 0.6 kcal/mol
→ FC#CC[C@H]1[C@@H]2SN12: ΔE 13.3 ± 0.6 kcal/mol; Ea = 66.8 ± 2.1 kcal/mol

* * *

# C=C(C)/C=C1/CCN1O
→ C/C(=C/C1=NCC1)CO: ΔE -37.1 ± 0.6 kcal/mol; Ea = 40.9 ± 2.1 kcal/mol

* * *

# CPCC(C)(C)C(=S)C=O
→ CP1CC(C)(C)C(=S)C1O: ΔE -16.3 ± 0.7 kcal/mol; Ea = 36.0 ± 0.7 kcal/mol
→ CP1CC(C)(C)C(=S)CO1: ΔE -21.6 ± 0.7 kcal/mol; Ea = 57.7 ± 0.7 kcal/mol
→ CPCC(C)(C)[C]S.[C-]#[O+]: ΔE 49.1 ± 0.7 kcal/mol; Ea = 60.0 ± 0.7 kcal/mol
→ CPC=C(C)C.OC=C=S: ΔE 41.9 ± 0.7 kcal/mol; Ea = 65.7 ± 0.7 kcal/mol

* * *

# CC1=NC(=S)OC1
→ CC(C=O)N=C=S: ΔE 2.6 ± 0.5 kcal/mol; Ea = 49.1 ± 0.5 kcal/mol
→ C=C(C)N1SC1=O: ΔE 31.4 ± 0.5 kcal/mol; Ea = 58.8 ± 2.1 kcal/mol
→ Cc1coc(S)n1: ΔE -3.0 ± 0.5 kcal/mol; Ea = 74.9 ± 0.6 kcal/mol
→ C=C1COC(=S)N1: ΔE -0.8 ± 0.5 kcal/mol; Ea = 74.9 ± 0.5 kcal/mol
→ C=C1COC(S)=N1: ΔE 8.6 ± 0.5 kcal/mol; Ea = 86.0 ± 0.6 kcal/mol

* * *

# C[C@H](N)[C@@H]1C=CN1
→ CC(N)/C=C/C=N: ΔE -18.3 ± 0.5 kcal/mol; Ea = 31.1 ± 0.5 kcal/mol
→ CC(N)/C=C\C=N: ΔE -17.1 ± 0.5 kcal/mol; Ea = 32.2 ± 0.5 kcal/mol
→ C[C@H](N)[C@@H]1CC=N1: ΔE -8.2 ± 0.5 kcal/mol; Ea = 47.1 ± 0.6 kcal/mol
→ C1=CNC1.CC=N: ΔE 23.0 ± 0.5 kcal/mol; Ea = 57.8 ± 0.5 kcal/mol
→ C[C@@H]1N[C@H]2C[C@@H]1N2: ΔE -6.3 ± 0.5 kcal/mol; Ea = 62.7 ± 0.5 kcal/mol
→ C1=CNC1.C=CN: ΔE 26.0 ± 0.5 kcal/mol; Ea = 64.0 ± 0.5 kcal/mol
→ C=CC1C=CN1.N: ΔE 18.7 ± 0.5 kcal/mol; Ea = 75.3 ± 0.5 kcal/mol

* * *

# C=NC1=C(OC(C)Cl)C[SiH2]C1
→ C[C@H](Cl)O[C@]12CN=C1C[SiH2]C2: ΔE 9.3 ± 0.8 kcal/mol; Ea = 46.6 ± 0.8 kcal/mol
→ C=CCl.C=NC1C[SiH2]CC1=O: ΔE 14.0 ± 0.8 kcal/mol; Ea = 52.5 ± 0.8 kcal/mol
→ Cl[C@H]1CCN=C2C[SiH2]C[C@@H]2O1: ΔE -13.8 ± 0.8 kcal/mol; Ea = 68.8 ± 0.8 kcal/mol
→ C/N=C1\C[Si@H]2C[C@@]12O[C@H](C)Cl: ΔE 35.1 ± 0.8 kcal/mol; Ea = 74.9 ± 0.8 kcal/mol
→ CC1(Cl)CNC2=C(C[SiH2]C2)O1: ΔE -24.5 ± 0.8 kcal/mol; Ea = 92.8 ± 0.8 kcal/mol